Calculated relative energies of isomers, kcal/mol (electronic energies, gas phase; best shapes found)

| isomer | energy |
|---|---|
| O=C=NCCCC(=O)Cl | 0.0 |
| O=C1N[C@H]2CC[C@]1(Cl)O2 | 7.8 ± 0.6 |
| O=C1N=CCCC1(O)Cl | 9.1 ± 0.6 |
| O=C1CCC=NC1(O)Cl | 14.8 ± 0.6 |
| C=CC(O)(Cl)C(=O)N=C | 33.9 ± 0.6 |

| isomer | energy |
|---|---|
| C=C1OCC=C1C | 0.0 |
| C=CC(=C)C(C)=O | 3.3 ± 0.3 |
| C=CC1(C)CC1=O | 29.1 ± 0.3 |

| isomer | energy |
|---|---|
| C/C(=C\N[O-])[S+]=O | 0.0 |
| C[C@]12ON[C@H]1OS2 | 27.2 ± 0.5 |
| C=C(/C=[NH+]\O)S[O-] | 41.0 ± 2.1 |

| isomer | energy |
|---|---|
| OC1=[O+]C[BH-]1F | 0.0 |
| O=C(F)BCO | 16.5 ± 0.4 |
| OC1(F)BCO1 | 40.2 ± 0.4 |

| isomer | energy |
|---|---|
| CCC(=S)CCC(=O)S | 0.0 |
| CCC(=S)CCC(O)=S | 2.0 ± 0.7 |
| CCC1=CCC(O)(S)S1 | 3.4 ± 0.7 |
| CC/C(S)=C/CC(=O)S | 4.0 ± 0.7 |
| C/C=C(/CC)SC(O)=S | 5.6 ± 0.7 |
| CC/C(S)=C/CC(O)=S | 6.3 ± 0.7 |

| isomer | energy |
|---|---|
| CCC1(P)OCC/C1=N\C | 0.0 |
| CC[C@]1(O)P[C@@H](C)/C1=N\C | 0.0 |
| C=C/C(=N\C)C(O)(P)CC | 9.6 ± 0.7 |
| C=N/C(=C\C)C(O)(P)CC | 12.5 ± 0.7 |